Calculated reactions (gas phase, electronic energies; products apart; closed-shell steps only)

CC([SiH3])(Cl)CC1=C[CH2:1][C:2]1=S → CC([SiH3])(Cl)CC(C=[CH2:1])=[C:2]=S (ring opening): broken C1–C2; ΔE = 1 ± 1 kcal/mol, Ea = 31 ± 1 kcal/mol

CC(Cl)(CC1=[CH:2]CC1=[S:3])[SiH3:1] → CC1(Cl)CC2=C(C[CH2:2]2)[S:3][SiH2:1]1 (rearrangement): broken Si1–H4; formed Si1–S3, C2–H4; ΔE = -38 ± 1 kcal/mol, Ea = 43 ± 1 kcal/mol

C[C:1](CC1=CCC1=S)([SiH3:2])[Cl:3] → C[CH:1](CC1=CCC1=S)[SiH2:2][Cl:3] (rearrangement): broken C1–Cl3, Si2–H4; formed C1–H4, Si2–Cl3; ΔE = -36 ± 1 kcal/mol, Ea = 46 ± 1 kcal/mol

CC(Cl)(CC1=[CH:2]CC1=[S:3])[SiH3:1] → C[C@@]1(Cl)CC2=C([SH:3])C[C@H:2]2[SiH2:1]1 (rearrangement): broken Si1–H4; formed Si1–C2, S3–H4; ΔE = -10 ± 1 kcal/mol, Ea = 52 ± 1 kcal/mol

C[C:1]([SiH3])([Cl:2])[CH2:3]C1=CCC1=S → C/[C:1]([SiH3])=[CH:3]\C1=CCC1=S.[ClH:2] (loss of hydrogen chloride): broken C1–Cl2, C3–H4; formed Cl2–H4; ΔE = 15 ± 1 kcal/mol, Ea = 53 ± 1 kcal/mol

CC([SiH3])(Cl)CC1=C[CH2:1]C1=[S:2] → CC([SiH3])(Cl)CC1=C[CH:1]=C1[SH:2] ([1,3] hydrogen shift): broken C1–H3; formed S2–H3; ΔE = 41 ± 1 kcal/mol, Ea = 84 ± 1 kcal/mol


Cl[CH2:4][CH2:3][CH2:2]N=[CH2:1] → Cl[CH:4]=[CH2:3].N([CH3:1])=[CH2:2] (fragmentation): broken C2–C3, C4–H5; formed C1–H5; ΔE = 28 ± 1 kcal/mol, Ea = 59 ± 1 kcal/mol

C=NC[CH2:1][CH2:2][Cl:3] → C=NC[CH:1]=[CH2:2].[ClH:3] (loss of hydrogen chloride): broken C1–H4, C2–Cl3; formed Cl3–H4; ΔE = 21 ± 1 kcal/mol, Ea = 62 ± 1 kcal/mol

C=[N:1][CH2:2][CH2:3]CCl → C=[NH:1].ClC[CH:3]=[CH2:2] (fragmentation): broken N1–C2, C3–H4; formed N1–H4; ΔE = 24 ± 1 kcal/mol, Ea = 70 ± 1 kcal/mol

N(=[CH2:1])[CH2:2][CH2:3][CH2:4][Cl:5] → N([CH2:1][Cl:5])=[CH2:2].[CH2:3]=[CH2:4] (loss of ethylene): broken C2–C3, C4–Cl5; formed C1–Cl5; ΔE = 26 ± 1 kcal/mol, Ea = 71 ± 1 kcal/mol

C(C[CH2:3][Cl:4])[N:2]=[CH2:1] → C1C[CH2:3][N:2]1[CH2:1][Cl:4] (rearrangement): broken C3–Cl4; formed C1–Cl4, N2–C3; ΔE = 8 ± 1 kcal/mol, Ea = 72 ± 1 kcal/mol


C=C(C(=O)[N:2]=O)[PH:1]C → C=C(C(=O)[NH+:2]=O)[P-:1]C ([1,4] hydrogen shift): broken P1–H3; formed N2–H3; ΔE = 6 ± 2 kcal/mol, Ea = 24 ± 2 kcal/mol

C=C(P[CH3:1])C(N=O)=[O:2] → C=C([PH+]=[CH2:1])/C(=N\[O-])[OH:2] ([1,5] hydrogen shift): broken C1–H3; formed O2–H3; ΔE = 41 ± 2 kcal/mol, Ea = 47 ± 2 kcal/mol